Easiest reactions found, calculated (electronic energies, gas phase; relative to the pair in contact; products in contact; ±0.4 kcal/mol)

{"reactant": "Br[CH-]Br.CO", "reactions_kcal_mol": [{"product": "COCBr.[Br-]", "reaction_energy": -46.4, "barrier": 13.2}, {"product": "OCCBr.[Br-]", "reaction_energy": -60.9, "barrier": 39.3}, {"product": "C[C-](Br)Br.O", "reaction_energy": -15.3, "barrier": 69.6}]}